Substitution at oxygen, calculated reaction energy and barrier (gas phase, electronic energies; reactants and products apart; closed-shell steps only)

(reaction energy, barrier; kJ/mol)
- C=[O+][O-].COC(C)=O → C=O.CC(=O)[O+](C)[O-]: 79 ± 1, 93 ± 1
- C=[N+](C)[O-].CC(=O)OCS → C=NC.CC(=O)OC[SH]=O: -16 ± 3, 218 ± 3
- C#[N+][O-].CC(=O)OCC1CO1 → C#N.CC(=O)[O+]([O-])CC1CO1: 287 ± 3, 280 ± 3
- C#[N+][O-].CC(=O)OCC(N)=O → C#N.CC(=O)[O+]([O-])CC(N)=O: 264 ± 3, 286 ± 3
- C#[N+][O-].COC(=O)CCO → C#N.C[O+]([O-])C(=O)CCO: 230 ± 3, 294 ± 3
- C=[N+](C)[O-].CC(=O)OCN → C=NC.CC(=O)[O+]([O-])CN: 304 ± 3, 323 ± 3
- C=[N+](C)[O-].COC(=O)CS(C)=O → C=NC.COC(=O)CS(C)(=O)=O: -187 ± 4, 326 ± 9